Calculated relative energies of isomers, kcal/mol (gas phase, electronic energies; best shapes found; from a machine-learned potential)

C/C=C1\CC1(C)CC=O < CC1=C[C@@]12[C@H](C)O[C@@H]2C < C=COC(C)C1=C(C)C1
0.0, 26.2 ± 0.4, 28.2 ± 0.4

C[C@@H]1[C@@H](C#N)OP1C < CPC(C)C(=O)C#N < C=POC(C#N)CC < C/P=C(\C)C(O)C#N < C=P[C@H](C)[C@H](O)C#N
0.0, 2.9 ± 0.6, 5.6 ± 0.6, 14.6 ± 0.6, 18.0 ± 0.6

CC(C#[N+][O-])CN=C=O < CC1CN=C([O-])C1=[N+]=O < CC1CN2OC2=C1N=O
0.0, 41.7 ± 2.1, 105.7 ± 2.1

C=C[C@@H]1C[C@@]1(C=N)OCP < C#CCCC(C=N)OCP < C=C=CC/C(=C\N)OCP < C#C[C@@H]1C[C@@]1(CN)OCP
0.0, 7.9 ± 0.7, 8.6 ± 0.7, 18.1 ± 0.7

CSC(Br)Cc1cccs1 < CSCC(Br)c1cccs1 < CSC/C(Br)=C1\C=CCS1
0.0, 1.6 ± 0.7, 14.0 ± 0.7

C/C(S)=C(\C=S)C(O)Cl < C/C(S)=C1/[C@H](Cl)O[C@@H]1S < CC(=S)[C@@H]1[C@H](Cl)O[C@@H]1S < C[C@@H](S)[C@]12S[C@H]1O[C@H]2Cl
0.0, 13.2 ± 0.6, 16.6 ± 0.6, 20.1 ± 0.6

N[C@@H]1CN[C@H](F)O1 < FC1NCCNO1 < ONCC/N=C/F
0.0, 41.8 ± 0.5, 52.9 ± 0.5

CO[SiH2]C(C=O)CSN < COC(=O)C([SiH3])CSN < CO[C@@]1(O)NSC[C@@H]1[SiH3]
0.0, 13.1 ± 0.6, 23.5 ± 0.6

CCC(=O)Br < CC(Br)C=O < O=CCCBr < C/C(Br)=C\O < C[C@@H]1O[C@H]1Br < C/C=C/OBr
0.0, 11.4 ± 0.3, 12.8 ± 0.3, 20.6 ± 0.3, 32.4 ± 0.3, 55.1 ± 0.4

CNC(=O)C(=O)/C=C\S < CNC(=O)C(=O)/C=C/S < CNC(=O)C(=O)C1CS1 < C=C(S)C(=O)C(=O)NC < CNC(=O)/C(O)=C1/CS1 < C/N=C1\O[C@@]1(O)[C@@H]1CS1
0.0, 1.5 ± 0.6, 3.4 ± 0.6, 6.4 ± 0.6, 17.0 ± 0.6, 49.2 ± 0.6